Isomers by computed energy, kcal/mol (electronic energies, gas phase; best shapes found; from a machine-learned potential, ±0.6 kcal/mol)

| isomer | energy |
|---|---|
| CC1C=COC(F)=C1S | 0.0 |
| CC1=C(S)[C@]2(F)O[C@@H]2C1 | 6.0 |
| C[C@H]1[C@H]2CO[C@]3(F)S[C@]123 | 31.9 |